Easiest reactions found, calculated (electronic energies, gas phase; products apart; from a machine-learned potential, ±3 kJ/mol)

reaction, barrier, reaction energy (kJ/mol)
CC1=CC(F)(N=C=C=O)CC1 -> CC1(C(=O)C#N)C=C(F)CC1 | 36 | -169
CC1=CC(F)(N=C=C=O)CC1 -> CC1=CC(F)=CC1.N#CC=O | 111 | -50
CC1=CC(F)(N=C=C=O)CC1 -> CC1=C=C(F)CC1.N#CC=O | 230 | 190